[1,3] shift of a group: 6 computed examples (gas phase, no zero-point energy; closed-shell steps only; machine-learned potential)

barrier, reaction energy in kJ/mol
Fc1c[nH]s/c1=N/[SiH3]>>N=CC1(F)S/C1=N/[SiH3]  208 ± 9  59 ± 2
C/C(=C/F)C1=C(O)C1>>CC1=C=C(O)CC1F  195 ± 2  -16 ± 2
CCC1(C)N=COC=N1>>CCC1=NC(C)OC=N1  395 ± 3  -4 ± 3
C#CCC([O-])(F)F>>[CH-]=C(F)CC(=O)F  109 ± 2  95 ± 2
C=C(SC)/C(F)=C(/C)N>>CCC(=S)/C(F)=C(/C)N  326 ± 9  -61 ± 3
CC(=C=O)C(C)(C)O>>CC(=O)/C(C)=C(\C)O  275 ± 2  -41 ± 1